Calculated relative energies of isomers, kcal/mol (gas phase, electronic energies; best shapes found; from a machine-learned potential, ±0.5 kcal/mol)

| isomer | energy |
|---|---|
| CN(C(=O)Cl)C(=O)SN=O | 0.0 |
| CO/C(=N/C(=O)Cl)SN=O | 17.7 |
| CO/C(Cl)=N/C(=O)SN=O | 18.1 |

| isomer | energy |
|---|---|
| C=C1BC=CBC1 | 0.0 |
| BC1=CC(=C)CB1 | 7.3 |
| BC1=CBCC1=C | 10.1 |
| C=C1CB[C@H]2B[C@@H]12 | 19.4 |

| isomer | energy |
|---|---|
| O=C=CCC(=O)F | 0.0 |
| Oc1ccc(F)o1 | 10.6 |
| O=C(F)CC#CO | 30.2 |
| O=C=C1CC1(O)F | 40.4 |
| OC#C/C=C(/O)F | 49.8 |
| OC1=C=CC(F)O1 | 55.2 |

| isomer | energy |
|---|---|
| CC(=O)c1c[nH]cn1 | 0.0 |
| CC(=O)C1=NC=NC1 | 19.2 |
| CC(=O)C1=NCN=C1 | 19.4 |

| isomer | energy |
|---|---|
| N[C@]1(O)O[C@H]1OC=O | 0.0 |
| NC(=O)[C@@H]1O[C@@H]1OO | 56.8 |
| N[C@]1(O)OO[C@H]2O[C@H]21 | 65.0 |
| N=C(O)[C@@H]1O[C@@H]1OO | 69.2 |

| isomer | energy |
|---|---|
| ClC1COCCN1 | 0.0 |
| ClCC1NCCO1 | 3.1 |
| C=CNC(O)CCl | 5.5 |
| OCC/N=C/CCl | 9.1 |
| OCC/N=C\CCl | 12.4 |
| OCCN/C=C/Cl | 14.6 |
| C=NC(CCl)OC | 18.8 |

| isomer | energy |
|---|---|
| CC/C(C=S)=C/N | 0.0 |
| CC/C(C=S)=C\N | 1.4 |
| CCC1=CSC1N | 13.1 |
| CCC(C=N)C=S | 13.9 |

| isomer | energy |
|---|---|
| C=C/C=C1/SC1CC | 0.0 |
| C=C=CC(=S)CCC | 4.8 |
| C#C/C=C(\S)CCC | 7.6 |
| C=C=C=C(S)CCC | 17.7 |

| isomer | energy |
|---|---|
| O/C=C\NC=S | 0.0 |
| SC1NC=CO1 | 11.7 |
| [S-]C1[NH+]=CCO1 | 31.1 |
| [S-]C1[NH2+]C=CO1 | 33.0 |

| isomer | energy |
|---|---|
| CC(S)C#CC=N | 0.0 |
| CC1SC1=C=CN | 3.9 |
| CC(S)=C=C=CN | 4.4 |
| NC=C=C1CC1S | 19.3 |